Calculated reactions, lowest barriers found (gas phase, no zero-point energy; reactants and products apart; closed-shell steps only; machine-learned potential)

CC1=NOC/C1=C1\NO1
→ CC1=NOCC12NC2=O: activation energy 12.5 ± 2.1 kcal/mol; ΔE = -42.9 ± 0.6 kcal/mol  ([1,3] shift of a group)

C[C@@H]1NOC(=O)[C@@](O)(F)N1O
→ CC(=N)N(O)C(O)(F)C(=O)O: activation energy 59.8 ± 0.8 kcal/mol; ΔE = -38.0 ± 0.8 kcal/mol
→ C[C@@H]1NO[C@]2(O)ON1[C@]2(O)F: activation energy 71.9 ± 0.8 kcal/mol; ΔE = 20.7 ± 0.8 kcal/mol
→ C[C@H]1N(O)[C@](O)(F)[C@]2(O)ON12: activation energy 72.0 ± 0.8 kcal/mol; ΔE = 19.9 ± 0.8 kcal/mol

NC1=C=CC(O)CC1
→ N=C1C=CC(O)CC1: activation energy 27.8 ± 0.6 kcal/mol; ΔE = -41.8 ± 0.6 kcal/mol  ([1,3] hydrogen shift)
→ C=C.NC#C/C=C/O: activation energy 48.7 ± 0.6 kcal/mol; ΔE = 23.7 ± 0.6 kcal/mol  (retro-[4+2] cycloaddition)
→ C#CC(=C)N.C=CO: activation energy 51.7 ± 0.6 kcal/mol; ΔE = 19.4 ± 0.6 kcal/mol  (retro-[4+2] cycloaddition)
→ NC1=C[C@@H]2O[C@@H]2CC1: activation energy 65.7 ± 0.6 kcal/mol; ΔE = -28.4 ± 0.6 kcal/mol

OC1CS1.O[C@@H]1O[C@]1(Cl)Br
→ Cl.O=CCSC(O)C(=O)Br: activation energy 3.3 ± 0.7 kcal/mol; ΔE = -38.8 ± 0.7 kcal/mol

S=C1CP1
→ C=C1PS1: activation energy 24.1 ± 2.1 kcal/mol; ΔE = -16.3 ± 0.3 kcal/mol  ([1,3] shift of a group)
→ C1C2SP12: activation energy 32.2 ± 2.0 kcal/mol; ΔE = -19.1 ± 0.3 kcal/mol
→ SC1=PC1: activation energy 40.2 ± 0.3 kcal/mol; ΔE = -2.2 ± 0.3 kcal/mol
→ PC=C=S: activation energy 43.0 ± 2.0 kcal/mol; ΔE = -6.3 ± 0.3 kcal/mol

CCN1SC(CO)C=C1N
→ C=C.NC1=NSC(CO)C1: activation energy 47.6 ± 0.7 kcal/mol; ΔE = 5.0 ± 0.7 kcal/mol  (loss of ethylene)
→ CC[NH+]1SC(CO)C=C1[NH-]: activation energy 55.8 ± 0.7 kcal/mol; ΔE = 33.4 ± 0.7 kcal/mol  ([1,3] hydrogen shift)
→ C=O.CCN1SC=CC1N: activation energy 60.8 ± 0.7 kcal/mol; ΔE = 24.5 ± 0.7 kcal/mol  (loss of formaldehyde)
→ C=C1C=C(N)N(CC)S1.O: activation energy 74.1 ± 0.7 kcal/mol; ΔE = 3.8 ± 0.7 kcal/mol  (loss of water)

C/C(=C(\F)Cl)C(C)N
→ C=C/C(C)=C(/F)Cl.N: activation energy 74.1 ± 0.6 kcal/mol; ΔE = 12.4 ± 0.6 kcal/mol  (loss of ammonia)
→ C/C=C(\F)Cl.CC=N: activation energy 82.2 ± 0.6 kcal/mol; ΔE = 19.0 ± 0.6 kcal/mol

N[C@@H]1C[C@H]2O[C@]1(O)S2
→ NC(CC=O)C(O)=S: activation energy 23.6 ± 0.6 kcal/mol; ΔE = -17.1 ± 0.6 kcal/mol

C=NC(=C=N)CC=O
→ C/N=C(\C#N)CC=O: activation energy 30.5 ± 0.6 kcal/mol; ΔE = -26.8 ± 0.6 kcal/mol  ([1,5] hydrogen shift)
→ N=C=C1C=COCN1: activation energy 55.5 ± 0.6 kcal/mol; ΔE = -5.2 ± 0.6 kcal/mol
→ C=NC1(CC=O)C=N1: activation energy 62.0 ± 0.6 kcal/mol; ΔE = 13.3 ± 0.6 kcal/mol

CC(=O)OC(C)C(=C=O)CO
→ C/C=C(/CO)C(=O)OC(C)=O: activation energy 24.8 ± 0.4 kcal/mol; ΔE = -8.7 ± 0.4 kcal/mol  ([3,3] sigmatropic shift)
→ C=CC(=C=O)CO.CC(=O)O: activation energy 44.9 ± 0.5 kcal/mol; ΔE = 14.8 ± 0.4 kcal/mol  (loss of acetic acid)
→ C=O.CC(=O)OC(C)C#CO: activation energy 54.7 ± 0.4 kcal/mol; ΔE = 51.7 ± 0.4 kcal/mol  (loss of formaldehyde)
→ CC1=C(CO)C(=O)OC(C)O1: activation energy 59.2 ± 0.5 kcal/mol; ΔE = -14.9 ± 0.4 kcal/mol
→ C=O.CC(=O)OC(C)C=C=O: activation energy 60.4 ± 0.4 kcal/mol; ΔE = 19.8 ± 0.5 kcal/mol  (loss of formaldehyde)
→ C=COC(C)=O.OC#CCO: activation energy 70.8 ± 0.5 kcal/mol; ΔE = 59.2 ± 0.4 kcal/mol
→ CC(=O)OC(C)C1=C(O)OC1: activation energy 73.0 ± 0.6 kcal/mol; ΔE = 13.4 ± 0.5 kcal/mol

CC/C(N=O)=N/Cl
→ CCC#N.O=NCl: activation energy 21.9 ± 2.1 kcal/mol; ΔE = -24.1 ± 2.1 kcal/mol
→ C/C=C(\N=O)NCl: activation energy 63.6 ± 2.1 kcal/mol; ΔE = 0.9 ± 2.1 kcal/mol  ([1,3] hydrogen shift)
→ CCON=C=NCl: activation energy 80.9 ± 2.1 kcal/mol; ΔE = 6.9 ± 2.1 kcal/mol  ([1,3] shift of a group)

O=NC1C[SiH2]BC1=S
→ O=[N+]1[BH-]2[SiH2]CC1C2=S: activation energy 1.6 ± 0.6 kcal/mol; ΔE = -13.5 ± 0.6 kcal/mol  (ring closure (ring of 4))
→ O=NC1=C(S)B[SiH2]C1: activation energy 38.5 ± 0.6 kcal/mol; ΔE = -11.8 ± 2.1 kcal/mol  ([1,3] hydrogen shift)